Isomers, calculated energies in kcal/mol (gas phase, electronic energies; best shapes found; from a machine-learned potential, ±0.8 kcal/mol)

C=C(C)/C(O)=C/C(=O)CCO  0
C=C(C)C(=O)/C=C(\O)CCO  3
CC1=C(O)C(C(=O)CCO)C1  20

C=C[C@@H](F)/C(=C/C=O)[C@@H](F)Cl  0
F[C@@H]1[C@@H]2C[C@@H]3O[C@@]1([C@@H](F)Cl)[C@H]23  20
F/C=C\C[C@H]1C=C([C@@H](F)Cl)O1  21
C=C[C@@H](F)[C@]1([C@@H](F)Cl)C=CO1  21